Loss of hydrogen fluoride, calculated (gas phase, no zero-point energy; products apart; closed-shell steps only; ±0.7 kcal/mol)

(barrier, reaction energy; kcal/mol)
C=CC(F)=C=CC(C)C | C=C=C=C=CC(C)C.F | 78.2 | 27.3
N[C@H](CCl)[C@@H](O)F | F.N/C(=C/O)CCl | 64.4 | 22.2
C[C@@H]([C@@H](C)C=O)[C@H](F)S | C[C@@H](C=O)[C@H](C)C=S.F | 46.5 | 11.5
CCC(C)(C)C1(F)[BH2-][S+]1C | CCC(C)(C)C1=[BH-][S+]1C.F | 70.6 | 18.3
O=C(O)CNC(=S)NC(F)F | F.O=C(O)CNC(=S)/N=C/F | 54.6 | 16.5